Computed reactions, easiest found (gas phase, electronic energies; reactants and products apart; closed-shell steps only)

From COC(=O)OCCO.c1c[nH]cn1
→ COC(O)(OCCO)n1ccnc1: Ea = 50.5 ± 0.9 kcal/mol, energy change 9.1 ± 0.9 kcal/mol
→ CO[C@]1(OCCO)O[C@H]2C=N[C@@H]1N2: Ea = 52.6 ± 0.9 kcal/mol, energy change 35.3 ± 0.9 kcal/mol
→ COC(=O)O[C@H](CO)[C@H]1CNC=N1: Ea = 76.4 ± 2.2 kcal/mol, energy change -3.9 ± 0.9 kcal/mol

From C#CCCOC(=O)OC.CS
→ C#CCCOC(O)(OC)SC: Ea = 41.4 ± 0.8 kcal/mol, energy change 9.2 ± 0.8 kcal/mol
→ C#CCCOC(=O)SC.CO: Ea = 48.9 ± 0.8 kcal/mol, energy change 3.8 ± 0.8 kcal/mol
→ C=C(CCOC(=O)OC)SC: Ea = 49.4 ± 0.8 kcal/mol, energy change -38.2 ± 0.8 kcal/mol

From COC(=O)OCCF.NO
→ COC(=O)NO.OCCF: Ea = 38.7 ± 0.7 kcal/mol, energy change 0.4 ± 0.7 kcal/mol
→ COC(O)(ON)OCCF: Ea = 41.2 ± 0.7 kcal/mol, energy change 3.1 ± 0.7 kcal/mol
→ COC(O)(NO)OCCF: Ea = 43.7 ± 0.7 kcal/mol, energy change 5.5 ± 0.7 kcal/mol
→ CO.NOC(=O)OCCF: Ea = 46.6 ± 0.7 kcal/mol, energy change 4.1 ± 0.7 kcal/mol

From CCC1(C=O)CCCC1
→ C=CCC/C(=C\O)CC: Ea = 65.9 ± 0.4 kcal/mol, energy change 25.5 ± 0.4 kcal/mol
→ C=O.CCC1=CCCC1: Ea = 73.4 ± 0.4 kcal/mol, energy change 28.4 ± 0.4 kcal/mol

From CN(C)C.COC(=O)OCS(C)(=O)=O
→ COC(O)(CN(C)C)OCS(C)(=O)=O: Ea = 79.5 ± 1.0 kcal/mol, energy change 2.4 ± 1.0 kcal/mol

From C=NC(C)(Cl)C(C)=C=O
→ C=N/C(C)=C(/C)C(=O)Cl: Ea = 21.4 ± 0.6 kcal/mol, energy change -8.7 ± 0.6 kcal/mol
→ C=NC(=C)C(C)=C=O.Cl: Ea = 26.1 ± 0.6 kcal/mol, energy change 16.2 ± 0.6 kcal/mol
→ C[C@@]1(Cl)N2CC(=O)[C@@]21C: Ea = 30.5 ± 0.7 kcal/mol, energy change 10.2 ± 0.6 kcal/mol
→ C=C1C(=O)N(C)C1(C)Cl: Ea = 48.7 ± 0.6 kcal/mol, energy change -14.2 ± 0.6 kcal/mol
→ CC#COC/N=C(/C)Cl: Ea = 52.1 ± 0.6 kcal/mol, energy change 31.4 ± 0.6 kcal/mol

From C=CCCOC(=O)OC.C=P
→ C=PC(C)CCOC(=O)OC: Ea = 31.8 ± 0.8 kcal/mol, energy change -27.4 ± 0.8 kcal/mol
→ C=CCCOPCC(=O)OC: Ea = 40.4 ± 0.8 kcal/mol, energy change -28.9 ± 0.8 kcal/mol
→ C=CCCOC(O)(OC)P=C: Ea = 59.6 ± 0.8 kcal/mol, energy change 10.5 ± 0.8 kcal/mol

From COC(=O)OCN.CS
→ CO.CSC(=O)OCN: Ea = 51.9 ± 0.6 kcal/mol, energy change 5.4 ± 0.6 kcal/mol

From C=CC(OC=N)C(=O)O
→ C=C/C(OC=[NH2+])=C(\[O-])O: Ea = 36.1 ± 0.7 kcal/mol, energy change 33.9 ± 0.7 kcal/mol
→ C=CC(OC=N)=C(O)O: Ea = 38.0 ± 0.7 kcal/mol, energy change 19.9 ± 0.6 kcal/mol
→ O=CNC/C=C/C(=O)O: Ea = 39.2 ± 0.6 kcal/mol, energy change -19.3 ± 0.6 kcal/mol
→ C/C=C/OC=N.O=C=O: Ea = 44.4 ± 0.6 kcal/mol, energy change -8.4 ± 0.6 kcal/mol
→ C/C=C/C(=O)O.N=C=O: Ea = 52.4 ± 0.6 kcal/mol, energy change -15.1 ± 0.6 kcal/mol
→ C=CCOC=N.O=C=O: Ea = 75.7 ± 0.6 kcal/mol, energy change -6.2 ± 0.6 kcal/mol
→ N=COC1CCOC1=O: Ea = 79.3 ± 0.6 kcal/mol, energy change -7.2 ± 0.6 kcal/mol

From CC1(C#N)CNC=N1
→ C#N.CC1=NC=NC1: Ea = 63.2 ± 0.6 kcal/mol, energy change 18.8 ± 0.6 kcal/mol
→ C=C(C#N)CNC=N: Ea = 71.2 ± 0.6 kcal/mol, energy change 10.9 ± 0.6 kcal/mol
→ C.N#CC1=NC=NC1: Ea = 83.2 ± 0.6 kcal/mol, energy change 18.2 ± 0.6 kcal/mol
→ C/N=C\N=C(\C)C#N: Ea = 105.6 ± 0.6 kcal/mol, energy change 20.2 ± 0.6 kcal/mol

From CN=[N+]=[N-].COC(=O)OC
→ COC1(OC)ON=NN1C: Ea = 36.9 ± 0.7 kcal/mol, energy change 20.5 ± 0.7 kcal/mol
→ COC1(OC)N=NN(C)O1: Ea = 54.0 ± 0.7 kcal/mol, energy change 34.5 ± 0.7 kcal/mol
→ CN[N+](=[N-])COC(=O)OC: Ea = 75.5 ± 0.7 kcal/mol, energy change 16.9 ± 0.7 kcal/mol

From C#[N+][O-].COC(=O)OCC(C)=O
→ COC(=O)OCC1(C)OC=NO1: Ea = 16.0 ± 0.8 kcal/mol, energy change -35.8 ± 0.8 kcal/mol
→ CO/C=N\OC(=O)OCC(C)=O: Ea = 41.8 ± 0.9 kcal/mol, energy change -20.8 ± 0.8 kcal/mol